Calculated reaction energies (gas phase, electronic energies; relative to separate molecules; closed-shell steps only; machine-learned potential, ±0.5 kcal/mol)

{"reactant": "OCCN=C=S.P", "reactions_kcal_mol": [{"product": "OCC/N=C(\\P)S", "reaction_energy": -3.2, "type": "addition"}, {"product": "OCCNC(P)=S", "reaction_energy": -15.2, "type": "addition"}, {"product": "OCC/N=C/SP", "reaction_energy": -12.5, "type": "addition"}]}

{"reactant": "P.S=C=NCS", "reactions_kcal_mol": [{"product": "P/C(S)=N\\CS", "reaction_energy": -5.1, "type": "addition"}, {"product": "PC(=S)NCS", "reaction_energy": -18.1, "type": "addition"}, {"product": "PS/C=N/CS", "reaction_energy": -13.3, "type": "addition"}]}

{"reactant": "COCN=C=S.P", "reactions_kcal_mol": [{"product": "COCN(P)C=S", "reaction_energy": -15.4, "type": "addition"}, {"product": "COC/N=C/SP", "reaction_energy": -13.0, "type": "addition"}, {"product": "COC/N=C(\\P)S", "reaction_energy": -3.0, "type": "addition"}]}

{"reactant": "FCN=C=S.P", "reactions_kcal_mol": [{"product": "FCNC(P)=S", "reaction_energy": -16.7, "type": "addition"}, {"product": "FCN(P)C=S", "reaction_energy": -17.1, "type": "addition"}, {"product": "FC/N=C/SP", "reaction_energy": -16.6, "type": "addition"}]}

{"reactant": "OB(O)CN=C=S.P", "reactions_kcal_mol": [{"product": "OB(O)CNC(P)=S", "reaction_energy": -16.9, "type": "addition"}, {"product": "OB(O)C/N=C(\\P)S", "reaction_energy": -1.7, "type": "addition"}, {"product": "OB(O)C/N=C/SP", "reaction_energy": -10.8, "type": "addition"}]}

{"reactant": "CC#CCN=C=S.P", "reactions_kcal_mol": [{"product": "CC#CC/N=C(\\P)S", "reaction_energy": -4.4, "type": "addition"}, {"product": "C/C(P)=C\\CN=C=S", "reaction_energy": -35.6, "type": "addition"}, {"product": "C/C=C(/P)CN=C=S", "reaction_energy": -37.4, "type": "addition"}, {"product": "CC#CCNC(P)=S", "reaction_energy": -17.3, "type": "addition"}]}

{"reactant": "NCN=C=S.P", "reactions_kcal_mol": [{"product": "NC/N=C/SP", "reaction_energy": -10.6, "type": "addition"}]}

{"reactant": "N#CCN=C=S.P", "reactions_kcal_mol": [{"product": "N=C(P)CN=C=S", "reaction_energy": -10.7, "type": "addition"}]}